Loss of hydrogen chloride, calculated reaction energy (gas phase, no zero-point energy; products apart; closed-shell steps only; machine-learned potential, ±0.6 kcal/mol)

reaction energy in kcal/mol
ClC1NC=CO1 → Cl.c1cocn1: -5.5
C=C[C@@](C)(Br)[C@@H](N)Cl → C=CC(C)(Br)C=N.Cl: 17.8
N[C@@](C[SiH3])(C[C@@H](O)Cl)OO → Cl.NC(C[SiH3])(CC=O)OO: 9.9
C=C(C)OCOC(C)Cl → C=COCOC(=C)C.Cl: 21.0
C/C(=C/C(=O)Cl)CON → C=C(C=C=O)CON.Cl: 26.7
C#C/C(=C\CCl)CC → C#C/C(C=C)=C\C.Cl: 14.5
CC(Cl)CS → CC1CS1.Cl: 16.3
C#CC(=S)C(CC)CCl → C#CC(=S)C(=C)CC.Cl: 16.2
N/C(=N\S)OCCCCl → C=CCO/C(N)=N/S.Cl: 20.5
C=C(Cl)C(C)/C(=N\C)OC → C=C=C(C)/C(=N\C)OC.Cl: 29.7